Calculated relative energies of isomers, kcal/mol (electronic energies, gas phase; best shapes found; machine-learned potential)

C=C(C=N)CC(=O)S  0.0
N/C=C1/COC(=S)C1  1.2 ± 0.6
N/C=C(/C=O)CC=S  6.0 ± 0.6
N/C=C1\C=C(S)OC1  11.7 ± 0.6
N/C=C(\C=C=S)CO  22.7 ± 0.6
N=C[C@]12CO[C@@]1(S)C2  43.2 ± 0.6

C=C(CCl)C(C)(C)C=O  0.0
C=C(C(C)C)C(Cl)C=O  0.8 ± 0.6
C=C1[C@H](Cl)[C@@H](O)C1(C)C  8.6 ± 0.6

C=N[C@]1(S)S[C@@H](N)[C@H]1F  0.0
C=NC(=S)[C@H](F)[C@H](N)S  0.4 ± 0.6
C=[NH+][C@@]1([S-])S[C@@H](N)[C@H]1F  20.5 ± 0.6

CCO[C@H]1CC[C@H](C)[C@@H]1Cl  0.0
CCO[C@H]1C[C@@H](CC)[C@@H]1Cl  16.8 ± 0.7
C/C=C/CC(CCl)OCC  17.2 ± 0.7

CC#C/C=C/[O-]  0.0
C=C/[C-]=C\C=O  13.9 ± 0.2
C/C=[C-]/C=C=O  28.0 ± 0.3
C[C-]=C=C=CO  35.3 ± 0.2
C=C=C=CC[O-]  40.1 ± 0.3
CC#C/C=[C-]/O  41.6 ± 0.3

C/C(C#N)=C1/CC1=O  0.0
C=C1O/C1=C(\C)C#N  7.3 ± 0.7
C=C(O)C1=C(C#N)C1  8.3 ± 0.7
C/C(O)=C1C=C\1C#N  21.3 ± 0.7
C/C(O)=C1C=C/1C#N  21.8 ± 0.7
C=C(O)C1=CC1=C=N  45.3 ± 0.7
C=C([O-])C1=C(C#[NH+])C1  62.4 ± 2.1